Computed reactions and barriers (gas phase, no zero-point energy; products apart; closed-shell steps only; from a machine-learned potential, ±0.5 kcal/mol)

Cl/[C:3](=C/C=[O:4])[C:2]#[N:1] → Cl[C:3]12C=C[O:4][C:2]1=[N:1]2 (rearrangement): formed N1–C3, C2–O4; Ea = 66.6 kcal/mol; energy change 66.3 kcal/mol

N#C/C(Cl)=[CH:1]\C=[O:2] → N#CC(Cl)=[C:1]=C[OH:2] ([1,3] hydrogen shift): broken C1–H3; formed O2–H3; Ea = 67.4 kcal/mol; energy change 23.8 kcal/mol

N#C/[C:1]([Cl:2])=[CH:3]\C=O → N#C[C:1]#[C:3]C=O.[ClH:2] (loss of hydrogen chloride): broken C1–Cl2, C3–H4; formed Cl2–H4; Ea = 85.9 kcal/mol; energy change 32.2 kcal/mol

O=[CH:4]/[CH:3]=C(/Cl)[C:2]#[N:1] → O=[CH:4]/[N:1]=[C:2]1C(Cl)=[CH:3]/1 (rearrangement): broken C3–C4; formed N1–C4, C2–C3; Ea = 89.5 kcal/mol; energy change 39.9 kcal/mol

O=[CH:3]/C=C(/Cl)[C:2]#[N:1] → O=[C:3]1C=C(Cl)[C:2]1=[NH:1] (rearrangement): broken C3–H4; formed N1–H4, C2–C3; Ea = 91.6 kcal/mol; energy change 12.2 kcal/mol